Calculated reactions, lowest barriers found (gas phase, electronic energies; reactants and products apart; closed-shell steps only)

O=C1CSC1=S

| product | barrier (eV) | reaction energy (eV) |
|---|---|---|
| O=CC1SC1=S | 3.35 ± 0.09 | +0.58 ± 0.02 |
| O=C(C=S)C=S | 3.48 ± 0.09 | +0.88 ± 0.02 |
| OC1=CSC1=S | 3.73 ± 0.02 | +0.76 ± 0.02 |

---

C[SiH2]/C(C)=C(/Cl)C1CO1

| product | barrier (eV) | reaction energy (eV) |
|---|---|---|
| C[SiH2]C(C)/C(Cl)=C\C=O | 2.37 ± 0.09 | -0.94 ± 0.03 |
| C[SiH2]/C(C)=C(/Cl)C(C)=O | 2.70 ± 0.09 | -1.30 ± 0.03 |

---

CB[C@@H]1C[C@H]1O.CP(S)CC=S

| product | barrier (eV) | reaction energy (eV) |
|---|---|---|
| CB[C@@H]1C[C@H]1O[C@@H](S)CP(C)S | 1.14 ± 0.04 | -0.71 ± 0.04 |

---

CCC#CSC(C)OC

| product | barrier (eV) | reaction energy (eV) |
|---|---|---|
| C=COC.CCC=C=S | 1.73 ± 0.03 | +0.53 ± 0.03 |
| CCC(=C=S)C(C)OC | 1.97 ± 0.03 | -0.53 ± 0.03 |
| C=COC.CCC#CS | 2.26 ± 0.03 | +1.05 ± 0.03 |
| CC/C=[C-]/[S+]=C(\C)OC | 2.58 ± 0.03 | +1.53 ± 0.03 |
| C=CSC#CCC.CO | 3.09 ± 0.03 | +0.94 ± 0.03 |
| CCC#CSCCOC | 3.48 ± 0.03 | +0.20 ± 0.03 |